Computed reactions and their energies (gas phase, electronic energies; products apart; closed-shell steps only; ±2 kJ/mol)

**C/N=C(/N)CON**

| product | reaction energy (kJ/mol) | kind |
|---|---|---|
| CNC(=N)CON | -12 | [1,3] hydrogen shift |
| C=C(N)NC.N=O | 121 |  |